Lowest calculated barriers found (gas phase, electronic energies; relative to separate molecules; ±0.04 eV)

reaction, barrier, reaction energy (eV)
C=[N+]=C1C([O-])=C=C1O>>C=[N+]=C=C(O)C#C[O-],0.29,-0.67
C=[N+]=C1C([O-])=C=C1O>>C=[N+]=C=C([O-])C#CO,1.33,0.12
C=[N+]=C1C([O-])=C=C1O>>C=[N+]=C1C(=O)C=C1[O-],1.96,-1.73
CCC1(Cl)C=C1.ClC1N=C[C]O1>>CC/C(Cl)=C\C=C1\C=NC(Cl)O1,0.33,-4.73
CC#CCOS(=O)(=O)OC.CCO>>CCO/C(C)=C/COS(=O)(=O)OC,1.91,-1.30
CC#CCOS(=O)(=O)OC.CCO>>CC#CCOS(=O)(O)(OC)OCC,2.16,1.89
CC#CCOS(=O)(=O)OC.CCO>>C/C=C(\COS(=O)(=O)OC)OCC,2.37,-1.24